Computed reactions and their energies (gas phase, electronic energies; products in contact; machine-learned potential, ±0.6 kcal/mol)

product, reaction energy (kcal/mol)

C=C(CC[O-])NC(C)=O
[CH-]=C(CCO)NC(C)=O	14  ([1,5] hydrogen shift)
C=C=C.C=O.CC(=N)[O-]	29
C1CO1.C=[C-]NC(C)=O	57
C=C(C[CH-]O)NC(C)=O	37  ([1,2] hydrogen shift)

C[C@@H]1C[C@@]12SC=C2Br
CC1C/C1=C(\Br)C=S	4  (ring opening)
CC1C/C1=C(/Br)C=S	4  (ring opening)
C=CCC1=C(Br)CS1	-10
C[C@@H]1C[C@@]12S[C][C@@H]2Br	43  ([1,2] hydrogen shift)